Computed reactions, easiest found (gas phase, electronic energies; relative to separate molecules; closed-shell steps only; ±1 kcal/mol)

C=[N+](C)[O-].CC(=O)OC(=O)CC(F)F

| product | barrier (kcal/mol) | reaction energy (kcal/mol) |
|---|---|---|
| C=NOC(CC(F)F)(OC)OC(C)=O | 58 | -6 |

C=[N+](C)[O-].CC(=O)OC(=O)CP(C)C

| product | barrier (kcal/mol) | reaction energy (kcal/mol) |
|---|---|---|
| CC(=O)ON(C)COC(=O)CP(C)C | 12 | -22 |
| CC(=O)OCN(C)OC(=O)CP(C)C | 25 | -21 |